Computed reactions, easiest found (electronic energies, gas phase; products apart; from a machine-learned potential, ±3 kJ/mol)

Start: CS/C(CCl)=C(\C#CN)CCl

| product | reaction energy (kJ/mol) | barrier (kJ/mol) |
|---|---|---|
| C=C(C#CN)/C(=C\Cl)SC.Cl | 75 | 202 |
| CC(N)=C=C(CCl)C(=S)CCl | -46 | 242 |
| C/[S+]=C(\CCl)C(=C=C[NH-])CCl | 169 | 303 |

Start: ClC1=C=NNCO1

| product | reaction energy (kJ/mol) | barrier (kJ/mol) |
|---|---|---|
| C=N.N#CC(=O)Cl | -226 | 44 |
| C=O.N=NC#CCl | 88 | 162 |

Start: C=NCC1=COC1CC

| product | reaction energy (kJ/mol) | barrier (kJ/mol) |
|---|---|---|
| C=NC/C(C=O)=C\CC | -101 | 106 |
| CC[C@@H]1O[C@H]2CN=C[C@@H]12 | -121 | 267 |
| C=C.C=NCC1=COC1 | 130 | 271 |
| C#CCN=C.CCC=O | 64 | 325 |